Calculated reactions, lowest barriers found (electronic energies, gas phase; relative to separate molecules; products apart, ions in contact; from a machine-learned potential, ±0.6 kcal/mol)

Reactions of C#C[C@@]12NC[C@]1(C)CC2=N

| product | barrier (kcal/mol) | reaction energy (kcal/mol) | kind |
|---|---|---|---|
| C=C=C1NCC1(C)CC#N | 35 | -25 |  |
| C#CC1(C(=C)N)NCC1=C | 64 | +3 |  |
| C#C[C@H]1NC[C@]1(C)CC#N | 77 | -21 |  |

Reactions of C=NC(CO)C(=C)CC

| product | barrier (kcal/mol) | reaction energy (kcal/mol) | kind |
|---|---|---|---|
| C=N/C=C(/C)CC.C=O | 41 | +15 | loss of formaldehyde |
| C=C(CC)C1COCN1 | 61 | -7 |  |
| C=N[C@@H]1CO[C@]1(C)CC | 65 | +5 |  |
| C#CCC.C/N=C/CO | 66 | +32 |  |
| CCC1CCN=C1CO | 68 | -26 |  |
| C=N[C@@H]1COC[C@H]1CC | 78 | -8 |  |

Reactions of CC1NC=CO1.NC1(Cl)OCO1

| product | barrier (kcal/mol) | reaction energy (kcal/mol) | kind |
|---|---|---|---|
| CC1[NH2+]C=CO1.N=C1OCO1.[Cl-] | 7 | -15 | loss of chloride |
| C[C@@H]1NC[C@H](NC2(Cl)OCO2)O1 | 47 | -21 | addition |

Reactions of CCC=C=S.Cn1c(O)nc(=N)n1F

| product | barrier (kcal/mol) | reaction energy (kcal/mol) | kind |
|---|---|---|---|
| CC/C=C(\[S-])Nc1nc(O)n(C)[n+]1F | 16 | 0 | addition |

Reactions of CCN[C@@H](C)[C@](C)(O)F

| product | barrier (kcal/mol) | reaction energy (kcal/mol) | kind |
|---|---|---|---|
| CCNC(C)C(C)=O.F | 47 | +13 | loss of hydrogen fluoride |
| C=C(O)C(C)NCC.F | 58 | +23 | loss of hydrogen fluoride |
| CCN/C(C)=C(\C)O.F | 60 | +25 | loss of hydrogen fluoride |
| C=CC(C)(O)F.CCN | 73 | +26 |  |
| C=C(F)C(C)NCC.O | 82 | +29 | loss of water |
| C.CCNC(C)C(=O)F | 90 | +9 | loss of methane |
| CC(=O)F.CCNCC | 91 | +12 |  |

Reactions of CC1=C=C(F)CCO1

| product | barrier (kcal/mol) | reaction energy (kcal/mol) | kind |
|---|---|---|---|
| C=C(F)C#CC.C=O | 38 | +11 | retro-[4+2] cycloaddition |
| C=C.CC(=O)C#CF | 48 | +25 | retro-[4+2] cycloaddition |
| CC1(F)C#CCCO1 | 66 | +13 | [1,3] shift of a group |